Computed activation energies (electronic energies, gas phase; ±0.6 kcal/mol)

CC[C@@:1](C)(N=[O:2])[C@@H:3]1C[NH:4]1 → C1[CH:3]=[N:4]1.CC/[C:1](C)=N/[OH:2] (fragmentation): broken C1-C3, N4-H5; formed O2-H5; barrier 39.6 kcal/mol

CC[C@](C)(N=O)[C@@H:1]1N[CH2:2]1 → CCC(C)(N=O)/[CH:1]=[NH+]/[CH2-:2] (ring opening): broken C1-C2; barrier 46.4 kcal/mol

CC[C@](C)(N=O)[C@H:1]1[CH2:2][NH:3]1 → CCC(C)(N=O)/[CH:1]=[N:3]/[CH3:2] (rearrangement): broken C1-C2, N3-H4; formed C2-H4; barrier 67.7 kcal/mol